Computed reactions and barriers (gas phase, no zero-point energy; reactants and products apart; ±4 kJ/mol)

CC(C)[C:1](F)=[S:2].ON1CC(=[CH2:3])[NH:4]1>>CC(C)[C:1](F)([SH:2])[CH2:3]C1=[N:4]N(O)C1
broken N4–H5; formed C1–C3, S2–H5
activation energy 50 kJ/mol, ΔE -102 kJ/mol

C=C1CN([OH:3])N1.CC(C)[C:1](=S)[F:2]>>C=C1CN([O:3][C:1](=S)C(C)C)N1.[FH:2]
broken C1–F2, O3–H4; formed C1–O3, F2–H4
activation energy 188 kJ/mol, ΔE -44 kJ/mol